Lowest calculated barriers found (electronic energies, gas phase; products apart; from a machine-learned potential, ±3 kJ/mol)

Reactions of OC1=NC(=S)N=C(O)C1

| product | reaction energy (kJ/mol) | barrier (kJ/mol) |
|---|---|---|
| O=C1CC(O)=NC(=S)N1 | -68 | 136 |
| Oc1cc(O)nc(S)n1 | -82 | 234 |
| C=C(O)N=C=S.N#CO | 188 | 275 |